Calculated relative energies of isomers, kcal/mol (electronic energies, gas phase; best shapes found; from a machine-learned potential, ±0.6 kcal/mol)

CN1CCCP(O)C1  0.0
C[N+]1(C)CCCP1[O-]  4.5
CCCN(C)CP=O  23.1